Isomers, calculated energies in kcal/mol (electronic energies, gas phase; best shapes found; ±0.6 kcal/mol)

NSC(=O)/C(F)=N\CSC=O < NSC1(F)OCN=C1SC=O < C=NC(F)(SC=O)C(=O)SN < NSC(=O)/C(F)=N/COC=S < C=[N+](C=O)C(F)([S-])C(=O)SN
0.0, 3.0, 7.3, 8.5, 26.9

CCC1=NC(C)(CC)SS1 < CCC1=NC(C)(SS)CC1 < C/C=C1/NC(C)(CC)SS1
0.0, 2.1, 14.8

CS(=O)CC(C=O)C(N)=O < CNC(=O)C(C=O)CSO < CS(=O)CC(C=O)C(=N)O < C[S+](O)C/C(C=O)=C(/N)[O-] < [CH2-][S+](O)CC(C=O)C(N)=O < [CH2-][S+]1CC(C=O)C(N)(O)O1
0.0, 3.0, 16.5, 20.6, 30.9, 36.0

CC[C@@H]1[C@@H](O)CSC1(C)C < CCC(C=O)C(C)(C)SC < CC/C(=C\O)C(C)(C)SC
0.0, 11.6, 15.7

N=C=C1C=NN1 < N=C=C=CN=N < C1#CNNN=C1
0.0, 1.5, 41.8

C=CC(O)(Cl)CC(C)=O < C=C1C[C@@](O)(Cl)[C@@H](C)O1 < C=C(C)OC(C)C(=O)Cl < C=C(CC(=O)Cl)OCC < C=CC(O)(Cl)CC(=C)O
0.0, 0.9, 2.2, 3.3, 11.1

C=CC(=N)N=C < C=C1CN=C1N < C#C/C(N)=N\C < C=C=C(N)N=C < [CH]/N=C(\N)C=C
0.0, 1.9, 11.8, 21.0, 31.4

C=C(C=N)C(=C)OCN < C=C(OCN)C(C)=C=N < C/C(OCN)=C1/CC1=N < C=C(OCN)C1=C(N)C1 < C=C([C]N)C(=C)OCN < C/C(OCN)=C1C=C\1N
0.0, 7.1, 23.9, 28.9, 36.3, 37.6

O=CC(CO)CCl < O/C=C(\CO)CCl < O/C=C(/CO)CCl < O[C@@H]1OC[C@@H]1CCl < O[C@@H]1OC[C@H]1CCl
0.0, 4.2, 7.4, 11.3, 11.6

CC1=CC(=N)SCC1 < C/C(=C\C#N)CCS < CC(=C=C=N)CCS
0.0, 6.5, 45.6